Lowest calculated barriers found (electronic energies, gas phase; relative to separate molecules; products apart, ions in contact; closed-shell steps only)

reaction, barrier, reaction energy (kcal/mol)
S=CC1=C2OCC(O2)S1>>[O-]C1=C(C=S)[S+]=CCO1,16 ± 2,-52 ± 2
S=CC1=C2OCC(O2)S1>>[O-]C1=C(C=S)[S+]2CC2O1,21 ± 2,-46 ± 2
S=CC1=C2OCC(O2)S1>>S=C/C([S-])=C1\OCC=[O+]1,23 ± 2,-6 ± 2
S=CC1=C2OCC(O2)S1>>O=C1O[C@H]2C[C@]1(C=S)S2,33 ± 2,-59 ± 2
S=CC1=C2OCC(O2)S1>>S=C/C(S)=C1/O[C]CO1,55 ± 2,-5 ± 2
C[C@H]1C[C@H]2S[C@@]2(F)O1>>CC1CC(S)=C(F)O1,43 ± 1,0 ± 1
C[C@H]1C[C@H]2S[C@@]2(F)O1>>C[C@H]1CC(=S)[C@@H](F)O1,46 ± 1,-5 ± 1
C[C@H]1C[C@H]2S[C@@]2(F)O1>>C[C@H]1C[C@H](F)C(=S)O1,56 ± 1,-11 ± 1
C[C@H]1C[C@H]2S[C@@]2(F)O1>>C[C@H]1C=C[C@@](F)(S)O1,61 ± 1,-4 ± 1
C[C@H]1C[C@H]2S[C@@]2(F)O1>>C[C@H]1C[C@@](F)(C=S)O1,64 ± 1,12 ± 1
C[C@H]1C[C@H]2S[C@@]2(F)O1>>C[C@H]1C[C@@H](C(F)=S)O1,67 ± 1,15 ± 1
CN(C)N1CC=CCOC1>>CN(C)[NH+]1CC=C[CH-]OC1,56 ± 1,54 ± 1
CN(C)N1CC=CCOC1>>C=C/C=C\N(CO)N(C)C,85 ± 1,1 ± 1
C/N=C(/Cl)C=N.CCBNC>>C=[NH+][BH-](CC)C(N)/C(Cl)=N\C,37 ± 1,5 ± 1
C/N=C(/Cl)C=N.CCBNC>>CCBN(C)C(N)/C(Cl)=N\C,59 ± 1,-14 ± 1
C/N=C(/Cl)C=N.CCBNC>>CCBN(C)C(Cl)(C=N)NC,70 ± 1,-12 ± 1
N#Cc1ccc(/C=C/CS)cc1>>N#CC1=C[C@H]2C(=C[C@@H]2CS)C=C1,61 ± 1,44 ± 1
CC/C(F)=C(\CO)C(C)CO>>CC[C@]1(F)OC[C@@H](C)[C@H]1CO,70 ± 1,-21 ± 1
CC/C(F)=C(\CO)C(C)CO>>CC=C=C(CO)C(C)CO.F,72 ± 1,24 ± 1
CC/C(F)=C(\CO)C(C)CO>>C=C(/C(F)=C\C)C(C)CO.O,72 ± 1,12 ± 1
CC/C(F)=C(\CO)C(C)CO>>CC[C@H](F)[C@]1([C@@H](C)CO)CO1,73 ± 1,11 ± 1
CC/C(F)=C(\CO)C(C)CO>>C=O.CC/C(F)=C/C(C)CO,80 ± 1,19 ± 1
CC/C(F)=C(\CO)C(C)CO>>C=O.CC/C(F)=C(/CC)CO,92 ± 1,20 ± 1
COC(=O)COC(N)([O-])OC>>COC(=N)[O-].COC(=O)CO,4 ± 1,-17 ± 1
COC(=O)COC(N)([O-])OC>>CO.COC(=O)COC(=N)[O-],9 ± 1,-16 ± 1
COC(=O)COC(N)([O-])OC>>COC(=O)O/C=C(/[O-])OC.N,35 ± 1,5 ± 1
COC(=O)COC(N)([O-])OC>>N.[CH2-]OC(=O)COC(=O)OC,44 ± 1,31 ± 1
C1CCSNC1.FC(F)=C1NO1>>N=C([O-])C(F)(F)[S+]1CCCCN1,11 ± 2,-68 ± 1